Calculated reactions, lowest barriers found (gas phase, electronic energies; products apart; closed-shell steps only; from a machine-learned potential)

CC#CC1[SiH2]CCNS1

| product | reaction energy (kcal/mol) | barrier (kcal/mol) | kind |
|---|---|---|---|
| C=C=C=CSNCC[SiH3] | 33.7 ± 0.6 | 79.8 ± 0.7 |  |

CCOC(=O)[BH2-][N+]1=C(C)C2=[PH]=C21

| product | reaction energy (kcal/mol) | barrier (kcal/mol) | kind |
|---|---|---|---|
| CCOC(=O)BN1C(C)=C2PC21 | -59.3 ± 0.8 | 18.6 ± 0.8 | [1,3] hydrogen shift |

C=C(C)C1C=C1N=O

| product | reaction energy (kcal/mol) | barrier (kcal/mol) | kind |
|---|---|---|---|
| C=C(C)/C=C/C#[N+][O-] | -50.5 ± 0.6 | 12.0 ± 0.6 | ring opening |
| CC1=CC=C=NOC1 | -31.1 ± 0.6 | 14.7 ± 0.6 | [3,3] sigmatropic shift |

O[C@@]12CC[C@H]1OPCS2

| product | reaction energy (kcal/mol) | barrier (kcal/mol) | kind |
|---|---|---|---|
| O=C1CCC1OPCS | 5.0 ± 0.6 | 48.9 ± 0.6 |  |
| CP(O)OC1CCC1=S | -19.9 ± 0.6 | 58.5 ± 0.6 |  |
| C=PO[C@@H]1CC[C@@]1(O)S | 9.7 ± 0.6 | 65.3 ± 0.6 |  |
| OC1=C(OPCS)CC1 | 16.8 ± 0.6 | 66.4 ± 2.1 |  |
| CS[C@]12CC[C@H]1OPO2 | -15.4 ± 0.6 | 75.5 ± 0.6 |  |

C=CC(OCN)C1=COCO1

| product | reaction energy (kcal/mol) | barrier (kcal/mol) | kind |
|---|---|---|---|
| C=C/C=C1\COCO1.NC=O | -18.2 ± 0.8 | 44.5 ± 0.8 |  |
| C=C[C@@H]1OCN[C@@]12COCO2 | -17.1 ± 0.8 | 53.3 ± 0.8 |  |
| C1=C(C2CCNCO2)OCO1 | -13.3 ± 0.8 | 60.7 ± 0.8 |  |
| NCOC1=C2OCOC2CC1 | -17.1 ± 0.8 | 64.2 ± 0.8 |  |

C[C@@H](N)[C@](Cl)(Br)[Si@@H](C)F

| product | reaction energy (kcal/mol) | barrier (kcal/mol) | kind |
|---|---|---|---|
| Br.C/C(N)=C(/Cl)[SiH](C)F | 7.2 ± 0.7 | 44.5 ± 0.6 | loss of hydrogen bromide |
| C[C@@H](N)[C@@H](Br)[Si@](C)(F)Cl | -42.6 ± 0.6 | 46.4 ± 0.7 |  |
| C[C@@H](N)[C@](C)(Cl)[Si@@H](F)Br | -28.9 ± 0.7 | 48.5 ± 0.6 |  |
| C/C=C(/Cl)Br.C[SiH](N)F | 2.0 ± 0.6 | 53.0 ± 0.7 |  |
| C/C(N)=C(\Br)[SiH](C)F.Cl | 7.3 ± 0.6 | 56.6 ± 0.6 | loss of hydrogen chloride |
| C[Si@@H](F)[C@](C)(Br)C=N.Cl | 11.3 ± 0.6 | 61.0 ± 0.6 | loss of hydrogen chloride |
| CC(N)/C(Br)=[Si](\C)F.Cl | 42.5 ± 0.6 | 69.2 ± 2.1 | loss of hydrogen chloride |
| C=C[C@](Cl)(Br)[Si@@H](C)F.N | 19.3 ± 0.6 | 75.3 ± 0.7 | loss of ammonia |

C=N[C@@H]1O[C@]1(O)[SiH3]

| product | reaction energy (kcal/mol) | barrier (kcal/mol) | kind |
|---|---|---|---|
| C=NC(O)C(=O)[SiH3] | -18.5 ± 0.5 | 33.2 ± 0.5 |  |
| C/N=C\OC(O)=[SiH2] | 10.9 ± 0.5 | 46.5 ± 0.5 |  |
| C=NC(O)C(O)=[SiH2] | 10.7 ± 0.5 | 56.9 ± 0.5 |  |

C=C(/C=C\N)C(=N)C=N

| product | reaction energy (kcal/mol) | barrier (kcal/mol) | kind |
|---|---|---|---|
| C/C(=C\C=N)C(=N)C=N | -1.1 ± 0.6 | 30.4 ± 0.6 | [1,5] hydrogen shift |